Calculated reactions, lowest barriers found (electronic energies, gas phase; products apart; closed-shell steps only; machine-learned potential, ±0.6 kcal/mol)

C=CC1CSC(S)=C1C

| product | barrier (kcal/mol) | reaction energy (kcal/mol) | kind |
|---|---|---|---|
| C=CC1C[SH+]C([S-])=C1C | 49.0 | +34.7 | [1,3] hydrogen shift |
| C=C[C@@H]1CSC(=S)[C@H]1C | 51.3 | -8.6 |  |
| C=C[C-]1C[SH+]C(S)=C1C | 57.7 | +45.8 | hydrogen shift |
| [CH2-]C1=C(S)[S+]2CCC1C2 | 67.9 | +32.1 |  |
| C=C/C(C)=C(\C)C(=S)S | 69.8 | +9.2 |  |
| C#C.CC1=CCSC1S | 76.6 | +42.1 | loss of acetylene |

C=C1CCC(C)(N)N1

| product | barrier (kcal/mol) | reaction energy (kcal/mol) | kind |
|---|---|---|---|
| C=C1CCC(C)=N1.N | 52.6 | +9.1 | loss of ammonia |
| CC(=N)CCC(C)=N | 58.1 | +3.2 |  |
| C=C(N)CCC(C)=N | 60.7 | +8.7 |  |
| C=C1CC=C(C)N1.N | 71.8 | +15.9 | loss of ammonia |

CN(N)CC(C)(C)O

| product | barrier (kcal/mol) | reaction energy (kcal/mol) | kind |
|---|---|---|---|
| C=C(C)CN(C)N.O | 74.3 | +17.9 | loss of water |
| CC(C)=CN(C)N.O | 77.2 | +17.2 | loss of water |
| CC(C)=O.CN(C)N | 91.5 | +14.4 | loss of acetone |
| C.CC(=O)CN(C)N | 92.9 | +11.3 | loss of methane |

C/C=N\[S+]1[BH-](C)C1(C)C

| product | barrier (kcal/mol) | reaction energy (kcal/mol) | kind |
|---|---|---|---|
| C/C=N\SB(C)C(C)C | 30.3 | -23.1 |  |
| CC/N=[S+]\[B-](C)=C(C)C | 45.5 | +20.1 |  |
| CB1C(C)NSC1(C)C | 86.7 | -11.7 |  |